Computed reactions, easiest found (gas phase, no zero-point energy; reactants and products apart; closed-shell steps only)

{"reactant": "C=C/C=C\\OC.NC(=O)CCCl", "reactions_kcal_mol": [{"product": "CO/C=C\\CCOC(=N)CCCl", "reaction_energy": 0.5, "barrier": 49.0, "error": 0.8, "type": "addition"}, {"product": "CO/C=C\\CCO/C(N)=C\\CCl", "reaction_energy": 12.8, "barrier": 54.2, "error": 0.9, "type": "addition"}, {"product": "COC/C=C\\CNC(=O)CCCl", "reaction_energy": -13.5, "barrier": 57.2, "error": 0.8, "type": "addition"}]}

{"reactant": "CCOC1=C(N)CC1C", "reactions_kcal_mol": [{"product": "C=C(N)/C(=C/C)OCC", "reaction_energy": -7.5, "barrier": 33.4, "error": 0.6, "type": "ring opening"}, {"product": "C=C(N)/C(=C\\C)OCC", "reaction_energy": -5.9, "barrier": 38.6, "error": 0.6, "type": "ring opening"}, {"product": "CCOC(=C=N)C(C)C", "reaction_energy": 5.6, "barrier": 92.8, "error": 0.6}]}

{"reactant": "C=[N+]=C=C(C)[O-].CO[Si](C)(C)C", "reactions_kcal_mol": [{"product": "CO[Si](C)(C)CC/N=C/C(C)=O", "reaction_energy": -47.5, "barrier": 38.9, "error": 0.8, "type": "addition"}, {"product": "CC=O.[C-]#[N+]CCO[Si](C)(C)C", "reaction_energy": -25.6, "barrier": 70.3, "error": 2.2}]}

{"reactant": "CC1(C#CO)CN=C(O)C1=S", "reactions_kcal_mol": [{"product": "C[C@]12CN=C(O)[C@@]13S[C@@]23[C]O", "reaction_energy": 39.1, "barrier": 40.7, "error": 0.8}, {"product": "CC1(C#CO)CNC(=O)C1=S", "reaction_energy": -7.9, "barrier": 43.5, "error": 0.8, "type": "[1,3] hydrogen shift"}, {"product": "CC12C=NC(O)=C1SC(O)=C2", "reaction_energy": -27.6, "barrier": 61.8, "error": 0.8}, {"product": "C[C@]12C=N[C@](O)(C1=S)C(O)=C2", "reaction_energy": -20.2, "barrier": 86.4, "error": 0.9}, {"product": "CC(C#CO)/C=N\\C(O)=C=S", "reaction_energy": 40.6, "barrier": 99.9, "error": 2.1}]}

{"reactant": "C=COC.CS(=O)CC(N)=O", "reactions_kcal_mol": [{"product": "COCCO[S+](C)/C=C(\\N)[O-]", "reaction_energy": 14.8, "barrier": 69.1, "error": 0.8, "type": "addition"}, {"product": "[CH2-][S+](CC(N)=O)OCCOC", "reaction_energy": 24.3, "barrier": 78.0, "error": 0.8, "type": "addition"}]}

{"reactant": "C=P.CC(=O)NCC#N", "reactions_kcal_mol": [{"product": "CPN=C=CNC(C)=O", "reaction_energy": -7.7, "barrier": 25.5, "error": 0.7, "type": "addition"}, {"product": "C=C(NCC#N)OPC", "reaction_energy": -8.4, "barrier": 28.6, "error": 0.7, "type": "addition"}, {"product": "CPO/C(C)=N\\CC#N", "reaction_energy": -20.6, "barrier": 32.5, "error": 0.6, "type": "addition"}, {"product": "C=PC(=N)CNC(C)=O", "reaction_energy": -13.2, "barrier": 36.8, "error": 0.7, "type": "addition"}, {"product": "CPN(CC#N)C(C)=O", "reaction_energy": -32.0, "barrier": 39.4, "error": 0.6, "type": "addition"}, {"product": "C=C(NCC#N)OCP", "reaction_energy": 11.4, "barrier": 41.8, "error": 0.6, "type": "addition"}, {"product": "CPCC(=O)NCC#N", "reaction_energy": -29.2, "barrier": 67.8, "error": 0.7, "type": "addition"}]}